Calculated relative energies of isomers, kcal/mol (gas phase, no zero-point energy; best shapes found; machine-learned potential, ±0.8 kcal/mol)

CC(=O)Nc1cc[nH]c(=O)c1  0
O=C1CC2C(=O)NCC=C2N1  2
CC(=O)/N=C1/C=CNC(=O)C1  17
CC(=O)NC1=CC=NC(=O)C1  22
C/C([O-])=N/C1=CC(=O)[NH+]=CC1  46
C[C@@H]1NC2=C=CNC(=O)[C@H]2O1  75

CC1(C)OCCC1=O  0
C=C1OCOC1(C)C  15
C=C(C)C(=C)OCO  27
C#CC(C)(C)OCO  44